Loss of propene: 12 computed examples (gas phase, electronic energies; closed-shell steps only; from a machine-learned potential)

barrier in eV
CC/N=C(/CC(C)C)OC | C=C(NCC)OC.C=CC | 2.47 ± 0.03
CCCO[C@@](C)(Cl)[C@@H](C)CC | C=CC.CC[C@H](C)[C@@](C)(O)Cl | 3.12 ± 0.03
C=CCC/N=C(\COC(F)(F)F)OC | C=CC.C=N/C(=C/OC(F)(F)F)OC | 3.51 ± 0.04
C=CCC(C)(CCl)NC | C/N=C(/C)CCl.C=CC | 2.35 ± 0.03
CO/C(CC(C)C)=N\CC(F)(F)F | C=C(NCC(F)(F)F)OC.C=CC | 2.88 ± 0.04
C=CCC(C)(CCl)NC | C=CC.CN/C(C)=C/Cl | 2.73 ± 0.03
C=CCC(C)(CCl)NC | C=C(CCl)NC.C=CC | 2.56 ± 0.03
CO/C(CC(C)C)=N\CO | C=C(NCO)OC.C=CC | 2.70 ± 0.03
CCC/N=C(/CC(F)(F)F)OC | C=CC.COC(=N)CC(F)(F)F | 3.23 ± 0.04
C=CCC/C(=N\C)OC | C=CC.C=NC(=C)OC | 3.41 ± 0.09
CO/C(CC(C)C)=N/CS | C=C(NCS)OC.C=CC | 3.09 ± 0.03
CC(C)C(=C=O)CN | C=CC.NCC=C=O | 3.89 ± 0.03